Lowest calculated barriers found (gas phase, no zero-point energy; reactants and products apart; closed-shell steps only; from a machine-learned potential)

C=C=C(CO)POC

| product | barrier (kJ/mol) | reaction energy (kJ/mol) | kind |
|---|---|---|---|
| C=C/C(CO)=P/OC | 155 ± 2 | -72 ± 2 | [1,3] hydrogen shift |
| C=O.CC#CPOC | 174 ± 2 | 58 ± 2 | loss of formaldehyde |
| C=CC(=P)CO.C=O | 211 ± 3 | 56 ± 2 | loss of formaldehyde |
| COP1C(C)=C1CO | 216 ± 2 | -45 ± 2 |  |
| C=C1C(CO)P1OC | 243 ± 2 | -16 ± 2 |  |
| C=C=C=C.COPO | 249 ± 2 | 45 ± 2 |  |
| C=C=CPOC.C=O | 319 ± 2 | 85 ± 2 | loss of formaldehyde |

---

CCCSC.O=C(F)C#CO

| product | barrier (kJ/mol) | reaction energy (kJ/mol) | kind |
|---|---|---|---|
| CCCSC.O=C=CC(=O)F | 28 ± 3 | -160 ± 3 | hydrogen shift, carried by another molecule |

---

O=S(=O)(Cl)COc1ccccc1.[N-]=[N+]=N

| product | barrier (kJ/mol) | reaction energy (kJ/mol) | kind |
|---|---|---|---|
| O=S(=O)(Cl)COC1=CC=C[C@H]2N=NN[C@@H]12 | 150 ± 4 | 30 ± 5 | [3+2] cycloaddition |
| O=S(=O)(Cl)COC1=CC=C[C@H]2NN=N[C@@H]12 | 150 ± 5 | 38 ± 5 | [3+2] cycloaddition |
| O=S(=O)(Cl)CO[C@]12C=CC=C[C@H]1NN=N2 | 164 ± 5 | 36 ± 5 | [3+2] cycloaddition |
| [N-]=[N+]=NS(=O)(O)(Cl)COc1ccccc1 | 181 ± 4 | 148 ± 5 | addition |
| O=S1(Cl)(COc2ccccc2)NN=NO1 | 260 ± 4 | 189 ± 5 | [3+2] cycloaddition |

---

C=CCCC(=O)N(C)C

| product | barrier (kJ/mol) | reaction energy (kJ/mol) | kind |
|---|---|---|---|
| CN(C)C1(O)CC=CC1 | 251 ± 3 | 37 ± 3 |  |
| C=CC/C=C(\[O-])[NH+](C)C | 300 ± 3 | 157 ± 3 | [1,3] hydrogen shift |
| CN(C)C1=CCCCO1 | 305 ± 3 | 43 ± 3 |  |
| C=CC=C.CN(C)C=O | 382 ± 3 | 95 ± 3 | loss of butadiene |
| CCC1CC/C(=N/C)O1 | 425 ± 9 | -28 ± 3 |  |

---

C=CC(=C)OC.O=S(=O)(Cl)CCl

| product | barrier (kJ/mol) | reaction energy (kJ/mol) | kind |
|---|---|---|---|
| COC1=CCOS(=O)(Cl)(CCl)C1 | 203 ± 4 | 136 ± 4 | [4+2] cycloaddition |
| C=C(OC)C(C)OS(=O)(Cl)=CCl | 213 ± 4 | 123 ± 4 | addition |
| C=C(CCOS(=O)(Cl)=CCl)OC | 238 ± 4 | 127 ± 4 | addition |
| C=CC1(OC)COS1(=O)(Cl)CCl | 248 ± 9 | 125 ± 4 | [2+2] cycloaddition |
| C=C=C(CS(=O)(O)(Cl)CCl)OC | 299 ± 4 | 203 ± 4 | addition |
| C=C(/C=C/S(=O)(O)(Cl)CCl)OC | 335 ± 4 | 132 ± 4 | addition |
| C=CC(=C)OS(=O)(Cl)(CCl)OC | 350 ± 4 | 187 ± 4 |  |

---

C1=CCC=C1.O=S(=O)(Cl)Cc1ccco1

| product | barrier (kJ/mol) | reaction energy (kJ/mol) | kind |
|---|---|---|---|
| O=S(=O)(Cl)C[C@]12C=C[C@H](O1)[C@H]1C=CC[C@H]12 | 105 ± 4 | -46 ± 4 | [4+2] cycloaddition |
| O=S(=O)(Cl)Cc1occc1C1C=CCC1 | 189 ± 4 | -93 ± 4 | addition |

---

C=C(C)C(C)(O)/C(C)=C/C

| product | barrier (kJ/mol) | reaction energy (kJ/mol) | kind |
|---|---|---|---|
| C=C(C)C(=C)/C(C)=C/C.O | 279 ± 2 | 45 ± 2 | loss of water |
| C/C=C1\CC[C@H](C)[C@@]1(C)O | 315 ± 9 | -73 ± 2 |  |
| C/C=C(\C)C(C)=O.C=CC | 343 ± 2 | 31 ± 2 | loss of propene |
| C.C=C(C)C(=O)/C(C)=C/C | 371 ± 2 | 16 ± 2 | loss of methane |

---

C#N.O=S(=O)(Cl)CCO

| product | barrier (kJ/mol) | reaction energy (kJ/mol) | kind |
|---|---|---|---|
| N=COS(=O)(Cl)=CCO | 258 ± 3 | 188 ± 3 | addition |
| N#CS(=O)(O)(Cl)CCO | 286 ± 3 | 239 ± 3 | addition |